Computed reactant, transition state and product (electronic energies, gas phase; machine-learned potential, ±2 kJ/mol)

C#CC(F)=C(N)N → C=C=C(F)C(=N)N ([1,5] hydrogen shift)

Reactant (Å):
C -0.570 2.652 -0.835
C -0.428 1.452 -0.868
C -0.243 0.056 -0.870
F -0.448 -0.589 -2.053
C 0.138 -0.683 0.190
N 0.531 -0.125 1.401
N 0.174 -2.068 0.163
H -0.697 3.707 -0.821
H 0.068 -0.559 2.186
H 0.418 0.878 1.420
H 0.024 -2.448 -0.757
H 1.004 -2.443 0.596

Transition state (Å), 172 kJ/mol above it:
C -0.509 2.179 -0.123
C -0.518 1.332 -1.100
C -0.189 0.033 -1.174
F -0.648 -0.835 -2.112
C 0.235 -0.559 0.062
N 0.424 0.222 1.106
N 0.212 -1.922 0.135
H 0.009 3.123 -0.046
H 0.436 -0.278 1.986
H -0.378 1.319 0.875
H 0.175 -2.420 -0.736
H 0.716 -2.365 0.879

Product (Å), at -9 kJ/mol:
C -0.954 2.504 -0.312
C -0.616 1.256 -0.487
C -0.276 0.004 -0.636
F -0.588 -0.651 -1.786
C 0.450 -0.827 0.354
N 0.956 -0.252 1.375
N 0.439 -2.172 0.064
H -0.285 3.307 -0.590
H 1.396 -0.931 1.993
H -1.909 2.764 0.124
H 0.235 -2.437 -0.882
H 1.119 -2.738 0.538

Changing bonds at start, saddle and product (Å; atoms numbered as listed): N6–H10 1.01, 1.38, 4.34; C1–H10 3.04, 1.32, 1.08


CC/C(C)=C\CBr → Br.C=C/C(C)=C/C (loss of hydrogen bromide)

Reactant (Å):
C -1.203 1.811 0.488
C -0.890 0.470 -0.163
C 0.421 -0.170 0.249
C 1.257 0.501 1.297
C 0.841 -1.308 -0.322
C 0.079 -2.041 -1.360
Br 0.542 -1.411 -3.173
H -0.448 2.559 0.254
H -2.162 2.184 0.132
H -1.266 1.725 1.572
H -0.887 0.588 -1.250
H -1.705 -0.225 0.059
H 0.708 0.607 2.233
H 1.545 1.506 0.985
H 2.162 -0.070 1.493
H 1.800 -1.723 -0.042
H -0.994 -1.900 -1.291
H 0.313 -3.098 -1.380

Transition state (Å), 144 kJ/mol above it:
C -1.264 1.696 0.367
C -0.832 0.313 -0.058
C 0.371 -0.252 0.449
C 1.338 0.601 1.196
C 0.799 -1.520 -0.007
C 0.091 -2.236 -0.923
Br -0.218 -0.216 -3.071
H -0.463 2.423 0.237
H -2.106 2.023 -0.239
H -1.574 1.717 1.413
H -0.532 0.302 -1.243
H -1.654 -0.396 -0.138
H 0.852 1.117 2.023
H 1.729 1.372 0.526
H 2.177 0.019 1.568
H 1.805 -1.829 0.243
H -0.941 -2.036 -1.152
H 0.532 -3.095 -1.408

Product (Å), at 57 kJ/mol:
C -1.477 1.483 0.755
C -0.920 0.120 0.494
C 0.374 -0.234 0.397
C 1.534 0.699 0.597
C 0.744 -1.624 0.070
C 0.116 -2.393 -0.823
Br -0.263 1.189 -2.965
H -0.708 2.236 0.898
H -2.099 1.801 -0.084
H -2.116 1.471 1.637
H -0.294 0.596 -1.665
H -1.654 -0.670 0.370
H 1.236 1.665 0.992
H 2.058 0.862 -0.347
H 2.252 0.254 1.288
H 1.616 -2.017 0.580
H -0.721 -2.023 -1.401
H 0.435 -3.409 -1.008

Changing bonds at start, saddle and product (Å; atoms numbered as listed): C2–H11 1.09, 1.22, 2.30; C6–Br7 1.97, 2.96, 4.19; Br7–H11 3.12, 1.93, 1.43